[1,3] hydrogen shift, calculated (gas phase, no zero-point energy; closed-shell steps only; machine-learned potential, ±0.5 kcal/mol)

(barrier; kcal/mol)
CC/C(N)=N/C(=S)NC | CC/C(N)=[NH+]/C([S-])=N/C | 39.0
CCNC(=S)CCN | CCN/C([S-])=C/C[NH3+] | 53.2
C=C(N)SNNP | CC(=N)SNNP | 60.3
C=C(O)CC(=O)OCC | CCOC(=O)CC(C)=O | 61.5
CC(=O)C#CC1CCO1 | C=C(O)C#CC1CCO1 | 68.8
C=C(N)C(=S)NC | CNC(=S)C(C)=N | 69.0